Computed reactions, easiest found (gas phase, electronic energies; reactants and products apart; closed-shell steps only)

reaction, reaction energy, barrier (kJ/mol)
CC1C=C1O.Nc1noc(Cl)n1 -> C[C@@H]1C(=O)[C@@H]1[C@@]1(N)N=C(Cl)ON1 | -63 ± 4 | 113 ± 4
CC1C=C1O.Nc1noc(Cl)n1 -> C[C@@H]1C[C@]1(O)n1oc(Cl)nc1=N | -124 ± 4 | 134 ± 4
CC1C=C1O.Nc1noc(Cl)n1 -> C[C@@H]1C=C1O[C@]1(N)N=C(Cl)ON1 | 43 ± 4 | 152 ± 4
CC1C=C1O.Nc1noc(Cl)n1 -> CC1=C(O)[C@@H]1N1C(N)=NO[C@H]1Cl | -40 ± 4 | 164 ± 4
CCNSC(CC)OCC -> C=C.CCOC(CC)SN | 88 ± 3 | 337 ± 3
CCNSC(CC)OCC -> C.C=NSC(CC)OCC | 68 ± 3 | 385 ± 9
BC(CS)COC(=O)CF -> BOC(=O)CF.C=CCS | -48 ± 3 | 93 ± 3
BC(CS)COC(=O)CF -> BC(CO)CSC(=O)CF | 27 ± 3 | 221 ± 3
BC(CS)COC(=O)CF -> BC(CS)CO/C(O)=C\F | 132 ± 3 | 317 ± 3
BC(CS)COC(=O)CF -> BCCOC(=O)CF.C=S | 106 ± 3 | 327 ± 3
NC1(C[SiH3])CON1 -> C=O.N=C(N)C[SiH3] | -157 ± 2 | 162 ± 9
NC1(C[SiH3])CON1 -> N.[SiH3]CC1=NOC1 | 26 ± 2 | 239 ± 2
C=CC(=C)C(C)(F)Cl -> C=CC(=C)C(=C)F.Cl | 79 ± 2 | 234 ± 2
C=CC(=C)C(C)(F)Cl -> C=CC(=C)C(=C)Cl.F | 65 ± 2 | 260 ± 2
C=CC(=C)C(C)(F)Cl -> C=C[C@@]1(C)C[C@]1(F)Cl | 54 ± 2 | 306 ± 9
C=CC(=C)C(C)(F)Cl -> C=C(F)Cl.C=C=CC | 177 ± 2 | 339 ± 2
C=C(C)C(=O)Cl.FN1CSCO1 -> C/C(CC1SCON1F)=C(/O)Cl | -33 ± 4 | 241 ± 4
CC1(N)C=NC1 -> C=N/C=C(\C)N | -50 ± 2 | 120 ± 2
CC1(N)C=NC1 -> C=N/C=C(/C)N | -61 ± 2 | 170 ± 2
CC1(N)C=NC1 -> [C-]#[N+]CC(C)N | -35 ± 2 | 283 ± 2
CC1(N)C=NC1 -> C=C1C=NC1.N | 76 ± 2 | 312 ± 2
CC1(N)C=NC1 -> C[C@@]12CN[C@@H]1N2 | 71 ± 2 | 319 ± 2
CC1(N)C=NC1 -> C/N=C\C(C)=N | -32 ± 2 | 363 ± 2
CSC1CNSN1 -> C1=NSNC1.CS | 57 ± 2 | 199 ± 2
CSC1CNSN1 -> CSC(CN)N=S | 88 ± 9 | 235 ± 2
CSC1CNSN1 -> CSC(N)CN=S | 79 ± 9 | 244 ± 2
CSC1CNSN1 -> CNSNCC=S | 59 ± 2 | 296 ± 2
CSC1CNSN1 -> C=NSNCSC | 49 ± 2 | 415 ± 2
CSC1CNSN1 -> CNS/N=C\SC | 18 ± 2 | 417 ± 2
[O-]c1oc#[n+]c1O -> O=C=O.[C-]#[N+][C]O | 4 ± 2 | 80 ± 2
[O-]c1oc#[n+]c1O -> N#CO.[C-]#[O+].[C-]#[O+] | -127 ± 2 | 98 ± 2
[O-]c1oc#[n+]c1O -> O=C1N[C]OC1=O | -109 ± 2 | 165 ± 2
N[Si@@H](O)[C@H]1CN1 -> [CH2-]/[NH+]=C\[SiH](N)O | 70 ± 2 | 193 ± 2
N[Si@@H](O)[C@H]1CN1 -> C=CN[SiH](N)O | -139 ± 2 | 224 ± 2
N[Si@@H](O)[C@H]1CN1 -> N[SiH]([O-])[NH+]1CC1 | 41 ± 2 | 256 ± 2
N[Si@@H](O)[C@H]1CN1 -> C=NC[SiH](N)O | -35 ± 2 | 284 ± 2
C=CSC#CC -> C=C=C1SC1C | 15 ± 2 | 238 ± 2
C=CSC#CC -> C#C.CC=C=S | 116 ± 2 | 239 ± 2
C=CSC#CC -> C=C.C=C=C=S | 110 ± 2 | 319 ± 2
C[C@@]12CO[C@@H]1NCN2 -> C=O.CC1=CNCN1 | 84 ± 2 | 199 ± 2
C[C@@]12CO[C@@H]1NCN2 -> CC1(CO)C=NCN1 | -44 ± 2 | 233 ± 2
C[C@@]12CO[C@@H]1NCN2 -> C=C(C)NCNC=O | -74 ± 2 | 255 ± 2
C[C@@]12CO[C@@H]1NCN2 -> C=N[C@]1(C)CO[C@@H]1N | 51 ± 2 | 271 ± 2
C[C@@]12CO[C@@H]1NCN2 -> C=C1COC1NCN | 81 ± 2 | 313 ± 2